Dissociation, calculated barrier and reaction energy (electronic energies, gas phase; products in contact)

barrier, reaction energy in kcal/mol
C=C1N=CC(Cl)(CSCO)N1 → C=C1N=CC(CSCO)=[NH+]1.[Cl-]: 13 ± 1, -2 ± 1
CNC1(Br)C[SiH2]1 → C/[NH+]=C1/C[SiH2]1.[Br-]: 20 ± 1, 14 ± 1
CN(S)OC(C)(C)[SiH3] → CC(C)([O-])[SiH3].CN=[SH+]: 36 ± 2, 35 ± 2
NC(N)SCOO → NC=[NH2+].OOC[S-]: 23 ± 1, 7 ± 1
C[C@@]1([C@@H](N)Br)NCS1 → CC1(C=[NH2+])NCS1.[Br-]: 27 ± 1, 18 ± 1
C=C(C)ON(N)N(N)CN → C=C(C)[O-].NC/[N+](N)=N/N: 33 ± 2, 4 ± 1
CS/C(N)=C(/C)C(C)Br → C/C=C(\C)C(=[NH2+])SC.[Br-]: 21 ± 1, 8 ± 1